Computed reactant, transition state and product (electronic energies, gas phase; from a machine-learned potential, ±3 kJ/mol)

C=C1C(C)=C(S)C1CF → C=C=C(C)/C(S)=C\CF (ring opening)

Reactant (Å):
C 1.765 1.441 0.247
C 0.821 0.500 0.216
C -0.396 0.188 0.969
C -1.060 0.830 2.129
C -0.653 -0.898 0.196
S -1.895 -2.107 0.217
C 0.576 -0.718 -0.683
C 0.315 -0.399 -2.129
F -0.166 -1.539 -2.775
H 1.744 2.228 0.989
H 2.578 1.441 -0.465
H -0.436 0.765 3.021
H -1.240 1.887 1.932
H -2.015 0.353 2.342
H -1.618 -2.589 -1.000
H 1.319 -1.512 -0.590
H 1.226 -0.092 -2.643
H -0.442 0.380 -2.224

Transition state (Å), 176 kJ/mol above it:
C 1.909 1.474 0.480
C 0.799 0.772 0.352
C -0.398 0.261 0.805
C -1.448 0.944 1.620
C -0.380 -1.027 0.265
S -1.153 -2.412 0.992
C 0.540 -1.043 -0.809
C 0.347 -0.244 -2.051
F -0.202 -1.078 -3.040
H 2.229 1.829 1.452
H 2.545 1.684 -0.368
H -1.427 0.581 2.649
H -1.269 2.016 1.642
H -2.443 0.756 1.222
H -1.309 -3.116 -0.134
H 1.137 -1.941 -0.969
H 1.290 0.120 -2.456
H -0.343 0.583 -1.901

Product (Å), at 56 kJ/mol:
C 1.696 1.952 0.476
C 0.669 1.156 0.611
C -0.355 0.346 0.755
C -1.623 0.778 1.448
C -0.259 -1.039 0.235
S -0.841 -2.251 1.386
C 0.228 -1.360 -0.974
C 0.677 -0.393 -2.012
F 0.201 -0.819 -3.251
H 2.453 2.021 1.245
H 1.817 2.563 -0.409
H -1.774 0.215 2.368
H -1.577 1.836 1.693
H -2.484 0.596 0.806
H -0.765 -3.294 0.552
H 0.301 -2.402 -1.262
H 1.765 -0.354 -2.088
H 0.296 0.610 -1.830

Changing bonds at start, saddle and product (Å; atoms numbered as listed): C2–C7 1.53, 2.17, 3.01